Calculated reactions, lowest barriers found (electronic energies, gas phase; reactants and products apart; closed-shell steps only)

C=C1C(=O)CCC1O
→ C=C=C(O)CCC=O: ΔE +139 ± 1 kJ/mol, barrier 274 ± 1 kJ/mol
→ C[C@@]12O[C@@H]1CCC2=O: ΔE +29 ± 1 kJ/mol, barrier 291 ± 1 kJ/mol
→ C=C1C=CCC1=O.O: ΔE +35 ± 1 kJ/mol, barrier 293 ± 1 kJ/mol  (loss of water)
→ C=C1C(O)=CCC1O: ΔE +38 ± 1 kJ/mol, barrier 318 ± 2 kJ/mol  ([1,3] hydrogen shift)
→ C=C1[C@@H]2CC[C@@]1(O)O2: ΔE +128 ± 1 kJ/mol, barrier 329 ± 1 kJ/mol
→ C=C(C=O)C(=O)CC: ΔE +27 ± 1 kJ/mol, barrier 370 ± 1 kJ/mol
→ C=CC(=O)CCC=O: ΔE +31 ± 1 kJ/mol, barrier 371 ± 1 kJ/mol
→ C=CC(O)C(C)=C=O: ΔE +104 ± 1 kJ/mol, barrier 392 ± 8 kJ/mol

* * *

CC(=S)N(N)S.O=C1CC1(O)O
→ C=C(SC1(O)CC1(O)O)N(N)S: ΔE -54 ± 4 kJ/mol, barrier 58 ± 4 kJ/mol  (addition)

* * *

C/N=C(\CBr)C(C)(N)F
→ C=C(N)/C(CBr)=N/C.F: ΔE +57 ± 3 kJ/mol, barrier 173 ± 3 kJ/mol  (loss of hydrogen fluoride)
→ C/N=C(\CBr)C(C)=N.F: ΔE +46 ± 3 kJ/mol, barrier 177 ± 3 kJ/mol  (loss of hydrogen fluoride)
→ Br.C=NC(=C)C(C)(N)F: ΔE +80 ± 3 kJ/mol, barrier 211 ± 3 kJ/mol  (loss of hydrogen bromide)
→ CN[C@@]1(CBr)N[C@]1(C)F: ΔE +66 ± 3 kJ/mol, barrier 221 ± 3 kJ/mol
→ C=C(F)/C(CBr)=N/C.N: ΔE +105 ± 3 kJ/mol, barrier 307 ± 3 kJ/mol  (loss of ammonia)

* * *

CN1CC(S)C1.PC1CCN=N1
→ CN1CC(SN2CCC(P)N2)C1: ΔE +1 ± 4 kJ/mol, barrier 175 ± 9 kJ/mol  (addition)